Isomers, calculated energies in kJ/mol (electronic energies, gas phase; best shapes found)

isomer,energy
N#CCCCPCl,0
N#CCCPCCl,74 ± 2
C=[PH](Cl)CCC#N,108 ± 2
ClCP1CC[C]N1,183 ± 2
N=C=CCPCCl,184 ± 2

---

isomer,energy
CPc1cccs1,0
C/P=C1/C=CCS1,46 ± 2
C/P=C1/CC=CS1,70 ± 2
CP1[C@@H]2C=CS[C@@H]21,71 ± 2
C1=CC2(CP2)SC1,102 ± 2
CPC=C=CC=S,193 ± 2

---

isomer,energy
C=C=C1C=NC(C)O1,0
N=CC#CCCC=O,29 ± 2
C=C=C=CNCC=O,84 ± 2
C#C/C(=C\N)OC=C,104 ± 2
C=C=C(C=N)OC=C,104 ± 2
C=C1CC=[O+][C-]1C=N,114 ± 9

---

isomer,energy
[NH+]#C/C=C/C=C/O,0
[NH+]#C/C=C\C=C/O,7 ± 2
N#CC/C=C/C=[OH+],37 ± 2
N#C/C=C/C=C/[OH2+],150 ± 2
N#CCC1C=C[OH+]1,174 ± 2
[NH+]#CC/C=C/[C]O,287 ± 2

---

isomer,energy
CC1CCSCSC1=S,0
C/C=C1/SCCSCS1,24 ± 3
C=CSCS/C(S)=C\C,106 ± 3
C=CSC[SH+]/C([S-])=C\C,247 ± 3

---

isomer,energy
C[C@@H]1NCCC[C@H]1F,0
C[C@@H]1NCC[C@H]1CF,33 ± 2
CCNCC/C=C\F,111 ± 2

---

isomer,energy
NC1=C(SBr)CCS1,0
NC1(Br)SCCC1=S,27 ± 2
NC(=S)C(=S)CCBr,30 ± 2
NC1(Br)SCC=C1S,46 ± 2

---

isomer,energy
CC1(O)CSCP1,0
CSCPC(C)=O,32 ± 2
CSCP1OC1C,50 ± 2
CSC/P=C(\C)O,67 ± 2
C=C(O)PCSC,86 ± 2

---

isomer,energy
C=C(CC=C=S)N(S)NC,0
C=C(CC#CS)N(S)NC,54 ± 3
CNN(S)C1(C)CC1=C=S,55 ± 3
C=C(CC#CS)N([S-])[NH2+]C,141 ± 3

---

isomer,energy
CC(=N)N(C)N,0
CN(N)C1CN1,125 ± 2
[CH2-]/[NH+]=C/N(C)N,228 ± 2